Addition, calculated reaction energy and barrier (gas phase, electronic energies; relative to separate molecules; closed-shell steps only)

(reaction energy, barrier; eV)
BO.CS(=O)(=O)C=N>>BOC(N)S(C)(=O)=O  -0.76 ± 0.02  1.78 ± 0.03
Cl.N=COc1ccccc1>>NC(Cl)Oc1ccccc1  -0.50 ± 0.03  0.49 ± 0.03
C1=CCC=C1.N=CC(N)=O>>N=CC(=N)OC1C=CCC1  0.15 ± 0.03  1.90 ± 0.03
C=COC.CSC=N>>COC(C)/N=C/SC  -0.98 ± 0.02  2.29 ± 0.02
O=C/C=C\F.SSC1=NNC1>>O/C=C\[C@@H](F)[C@H]1NN=C1SS  -0.99 ± 0.03  2.29 ± 0.03
CC(=O)OC=N.Cl>>CC(=O)OCNCl  0.59 ± 0.02  3.36 ± 0.09
C=CC(=C)OC.C=N>>C=C=C(CCN)OC  -0.24 ± 0.02  1.75 ± 0.02
C1OC12NN2.CC1NC1=S>>CC1NC1([S-])[NH+]1NC12CO2  0.27 ± 0.03  0.55 ± 0.03
BO.CC#CC=N>>CC=C=CNBO  -2.41 ± 0.02  1.39 ± 0.02
F.N=CF>>NC(F)F  -0.70 ± 0.01  1.49 ± 0.01
C=COC.N=CCCl>>COC(C)N/C=C/Cl  -0.81 ± 0.02  1.73 ± 0.03
CSC=N.P>>CSCNP  -0.77 ± 0.02  2.59 ± 0.02
C=N.CO>>COCN  -0.85 ± 0.01  1.73 ± 0.01
CS(=O)C=N.c1ccoc1>>C[S+](O)[CH-]Nc1ccco1  0.45 ± 0.03  2.61 ± 0.03
F.N=CC(N)=O>>NC(=O)C(N)F  -0.54 ± 0.02  1.41 ± 0.02
CS.N=Cc1ccco1>>CSC1(C=N)CC=CO1  -0.17 ± 0.03  2.16 ± 0.03
C=[N+](C)[O-].COc1ccc(C=N)cc1>>COc1ccc(C=N)c(CN(C)O)c1  -0.82 ± 0.04  1.74 ± 0.04
COC=N.Nc1ccccc1>>CO[C@@H](N)[C@@H]1C=CC=CC1=N  0.66 ± 0.03  1.70 ± 0.03
N=COc1ccccc1.O>>N=COC1(O)C=CC=CC1  0.46 ± 0.03  2.98 ± 0.03
C=P.CN(C)C=N>>CP/N=C\N(C)C  -1.19 ± 0.02  1.17 ± 0.02
N=COC(F)(F)F.NO>>NOC(N)OC(F)(F)F  -0.75 ± 0.03  1.94 ± 0.03
C#CC=N.C=P>>N=C=C=CCP  -0.97 ± 0.02  0.94 ± 0.02
CC=C=NCCl.NOOCC=O>>C/C=C(\N=C/Cl)C(O)COON  -1.32 ± 0.04  1.60 ± 0.04
Br.N=Cc1ccncc1>>N=CC1=CC=NCC1Br  0.51 ± 0.03  2.18 ± 0.03
N=CO.c1ccncc1>>O=CNC1C=CC=NC1  0.18 ± 0.03  2.52 ± 0.03